Computed reactions, easiest found (gas phase, no zero-point energy; relative to separate molecules; ±0.6 kcal/mol)

{
 "reactant": "C=CC/C=C\\C#N.O",
 "reactions_kcal_mol": [
  {
   "product": "C=CCC(O)CC#N",
   "barrier": 52.0,
   "reaction_energy": -13.2,
   "type": "addition"
  },
  {
   "product": "CC(O)C/C=C\\C#N",
   "barrier": 55.8,
   "reaction_energy": -16.2,
   "type": "addition"
  },
  {
   "product": "C=CC/C=C\\C(=N)O",
   "barrier": 57.6,
   "reaction_energy": -7.0,
   "type": "addition"
  },
  {
   "product": "N#C/C=C\\CCCO",
   "barrier": 58.5,
   "reaction_energy": -14.0,
   "type": "addition"
  },
  {
   "product": "C=CCC(O)C=C=N",
   "barrier": 58.7,
   "reaction_energy": 14.0,
   "type": "addition"
  },
  {
   "product": "C=CCCC(O)C#N",
   "barrier": 65.3,
   "reaction_energy": -9.6,
   "type": "addition"
  }
 ]
}

{
 "reactant": "N#C/C=C\\Oc1ccccc1.O",
 "reactions_kcal_mol": [
  {
   "product": "N#CCC(O)Oc1ccccc1",
   "barrier": 47.9,
   "reaction_energy": -18.0,
   "type": "addition"
  },
  {
   "product": "N#CC(O)COc1ccccc1",
   "barrier": 72.7,
   "reaction_energy": -6.7,
   "type": "addition"
  }
 ]
}

{
 "reactant": "CC/C=C\\C#N.O",
 "reactions_kcal_mol": [
  {
   "product": "CCC(O)CC#N",
   "barrier": 50.1,
   "reaction_energy": -12.6,
   "type": "addition"
  },
  {
   "product": "CCC(O)C=C=N",
   "barrier": 60.5,
   "reaction_energy": 14.3,
   "type": "addition"
  },
  {
   "product": "CCCC(O)C#N",
   "barrier": 65.3,
   "reaction_energy": -7.8,
   "type": "addition"
  }
 ]
}